Reactions found by calculation (gas phase, no zero-point energy; products apart; closed-shell steps only; from a machine-learned potential)

C[C@H]([NH2:1])[C@H:2]1B(S)[BH:3]1 → CC1[NH2+:1][BH:3][B-](S)=[CH:2]1 ([1,3] shift of a group): broken C2-B3; formed N1-B3; activation energy 6.2 ± 0.5 kcal/mol   ΔE -25.1 ± 0.5 kcal/mol

C[C@H](N)[C@@H]1[BH:1][B:2]1[SH:3] → C[C@H](N)[C@@H]([BH2:1])[B:2]=[S:3] (rearrangement): broken B1-B2, S3-H4; formed B1-H4; activation energy 30.0 ± 0.5 kcal/mol   ΔE -38.8 ± 0.5 kcal/mol

C[C@H](N)[C@@H]1[BH:1][B:2]1[SH:3] → C[C@H](N)[C@H]([BH2:1])[B:2]=[S:3] (rearrangement): broken B1-B2, S3-H4; formed B1-H4; activation energy 32.8 ± 0.6 kcal/mol   ΔE -39.3 ± 0.5 kcal/mol

* * *

C=C(C)O[NH:1][C:2](C)(C)[NH2:3] → C=C(C)O[N:1]=[C:2](C)C.[NH3:3] (loss of ammonia): broken N1-H4, C2-N3; formed N3-H4; activation energy 53.5 ± 0.6 kcal/mol   ΔE 4.7 ± 0.6 kcal/mol

C=C(C)O[NH:1]C(C)(C)[NH2:2] → C=C(C)O[N-:1]C(C)(C)[NH3+:2] ([1,3] hydrogen shift): broken N1-H3; formed N2-H3; activation energy 58.5 ± 0.6 kcal/mol   ΔE 56.2 ± 0.7 kcal/mol

C=C(C)[O:1][NH:2][C:3](C)(N)[CH3:4] → C=C(C)[O:1][C:3](C)(N)[NH:2][CH3:4] (rearrangement): broken O1-N2, C3-C4; formed O1-C3, N2-C4; activation energy 59.3 ± 0.7 kcal/mol   ΔE -28.4 ± 0.6 kcal/mol

CC(C)(NO[C:2](C)=[CH2:1])[NH2:3] → CC1(C)NO[C:2](C)([CH3:1])[NH:3]1 (rearrangement): broken N3-H4; formed C1-H4, C2-N3; activation energy 63.0 ± 0.6 kcal/mol   ΔE -14.3 ± 0.6 kcal/mol

* * *

CC1COC(=[O:1])[NH:2]O1 → CC1COC([OH:1])=[N:2]O1 ([1,3] hydrogen shift): broken N2-H3; formed O1-H3; activation energy 45.8 ± 0.6 kcal/mol   ΔE 7.7 ± 0.6 kcal/mol

C[CH:1]1ONC(=O)[O:3][CH2:2]1 → C[C:1](ONC(=O)[OH:3])=[CH2:2] (rearrangement): broken C1-H4, C2-O3; formed O3-H4; activation energy 77.4 ± 0.6 kcal/mol   ΔE 0.4 ± 0.6 kcal/mol

CC1C[O:1][C:2](=O)[NH:3]O1 → CC(C[OH:1])O[N:3]=[C:2]=O (rearrangement): broken O1-C2, N3-H4; formed O1-H4; activation energy 77.8 ± 0.6 kcal/mol   ΔE 21.4 ± 0.6 kcal/mol

C1O[C:2](=[O:3])NOC1[CH3:1] → C1O[C@@:2]2([OH:3])NO[C@@H]1[CH2:1]2 (rearrangement): broken C1-H4; formed C1-C2, O3-H4; activation energy 87.2 ± 0.6 kcal/mol   ΔE 15.8 ± 0.6 kcal/mol

O=[C:3]1NOC([CH3:1])C[O:2]1 → O=[C:3]1NOC(C[OH:2])[CH2:1]1 (rearrangement): broken C1-H4, O2-C3; formed C1-C3, O2-H4; activation energy 95.0 ± 0.6 kcal/mol   ΔE 4.2 ± 0.6 kcal/mol

* * *

CC(/C=C(/CN)[CH2:1][SiH3])=[N:2]\S → C/C(=C/C(CN)=[CH:1]\[SiH3])[NH:2]S ([1,5] hydrogen shift): broken C1-H3; formed N2-H3; activation energy 28.0 ± 0.7 kcal/mol   ΔE 5.0 ± 0.7 kcal/mol

CC(/C=[C:1](/CN)C[SiH3:2])=[N:3]\S → CC1=C[CH:1](CN)C[SiH2:2][N:3]1S (rearrangement): broken Si2-H4; formed C1-H4, Si2-N3; activation energy 36.1 ± 0.7 kcal/mol   ΔE -28.1 ± 0.7 kcal/mol

CC(/C=C(/CN)C[SiH3])=[N:1]\[SH:2] → CC(/C=C(/CN)C[SiH3])=[NH+:1]\[S-:2] ([1,2] hydrogen shift): broken S2-H3; formed N1-H3; activation energy 47.1 ± 0.7 kcal/mol   ΔE 2.7 ± 0.7 kcal/mol

CC(/C=[C:1](/CN)C[SiH3:2])=[N:3]\S → C/C(=C/[C:1]1(CN)C[SiH2:2]1)[NH:3]S (rearrangement): broken Si2-H4; formed C1-Si2, N3-H4; activation energy 51.8 ± 0.7 kcal/mol   ΔE 19.6 ± 0.7 kcal/mol

* * *

C=C(/[CH:1]=C\[NH2:2])[C:3](F)=[S:4] → C=C1[C@@H:1](C=[NH:2])[C@@:3]1(F)[SH:4] (rearrangement): broken N2-H5; formed C1-C3, S4-H5; activation energy 42.7 ± 0.6 kcal/mol   ΔE 31.1 ± 0.6 kcal/mol

* * *

CO[C:1](CC[SiH3])([CH3:2])[N:3](C)C=[O:4] → C/[N:3]=C\[OH:4].CO[C:1](CC[SiH3])=[CH2:2] (fragmentation): broken C1-N3, C2-H5; formed O4-H5; activation energy 72.9 ± 0.8 kcal/mol   ΔE 33.3 ± 0.8 kcal/mol

CO[C:1](N(C)C=O)([CH3:2])[CH2:3]C[SiH3] → CO/[C:1](N(C)C=O)=[CH:3]/C[SiH3].[CH4:2] (loss of methane): broken C1-C2, C3-H4; formed C2-H4; activation energy 96.1 ± 2.2 kcal/mol   ΔE 19.1 ± 0.8 kcal/mol

COC(C)(CC[SiH3])[N:1]([CH3:2])[CH:3]=O → COC(C)(CC[SiH3])[N:1]=[C:3]=O.[CH4:2] (loss of methane): broken N1-C2, C3-H4; formed C2-H4; activation energy 96.7 ± 0.8 kcal/mol   ΔE 2.6 ± 0.8 kcal/mol

COC(C)(CC[SiH3])[N:1]([CH3:2])[CH:3]=O → COC(C)(CC[SiH3])[N:1]=[CH2:2].O=[CH2:3] (loss of formaldehyde): broken N1-C3, C2-H4; formed C3-H4; activation energy 99.2 ± 0.8 kcal/mol   ΔE 42.5 ± 0.8 kcal/mol

* * *

C(C1=C([CH3:1])CCO1)=[O:2] → C(=C1\OCCC1=[CH2:1])/[OH:2] ([1,5] hydrogen shift): broken C1-H3; formed O2-H3; activation energy 37.1 ± 0.3 kcal/mol   ΔE 12.5 ± 0.3 kcal/mol

C[C:1]1=C(C=O)[O:2][CH2:3]C1 → C[C:1]1(C(C=O)=[O:2])C[CH2:3]1 ([1,3] shift of a group): broken O2-C3; formed C1-C3; activation energy 58.8 ± 0.3 kcal/mol   ΔE 8.7 ± 0.3 kcal/mol

O=C[C:3]1=[C:2]([CH3:1])CCO1 → O=C[C@:3]12OCC[C@H:2]1[CH2:1]2 (rearrangement): broken C1-H4; formed C1-C3, C2-H4; activation energy 67.0 ± 2.0 kcal/mol   ΔE 11.3 ± 0.3 kcal/mol

CC1=C(C=O)[O:1][CH2:2][CH2:3]1 → C/C(C(C=O)=[O:1])=[CH:3]/[CH3:2] (rearrangement): broken O1-C2, C3-H4; formed C2-H4; activation energy 74.2 ± 0.3 kcal/mol   ΔE 3.8 ± 0.3 kcal/mol

CC1=C(C=[O:1])OC[CH2:2]1 → CC1=[CH:2]CO/C1=C\[OH:1] (rearrangement): broken C2-H3; formed O1-H3; activation energy 76.5 ± 0.3 kcal/mol   ΔE 3.0 ± 0.3 kcal/mol

* * *

O=[C:1]=C1C[NH:2][NH:3]1 → O=[C:1]1C(=[NH:3])C[NH:2]1 ([1,3] shift of a group): broken N2-N3; formed C1-N2; activation energy 29.2 ± 2.0 kcal/mol   ΔE -60.4 ± 0.4 kcal/mol

O=C=[C:1]1CN[NH:2]1 → [O-]C#[C:1]C[NH+]=[NH:2] (ring opening): broken C1-N2; activation energy 39.1 ± 2.0 kcal/mol   ΔE 17.4 ± 0.5 kcal/mol

O=[C:1]=[C:2]1NN[CH2:3]1 → [O-][C:1]1=[C:2]=[NH+]N[CH2:3]1 ([1,2] shift of a group): broken C2-C3; formed C1-C3; activation energy 42.3 ± 0.4 kcal/mol   ΔE -9.5 ± 0.4 kcal/mol

O=C=[C:1]1NN[CH2:2]1 → [O-]C#[C:1]N[NH+]=[CH2:2] (ring opening): broken C1-C2; activation energy 49.7 ± 2.0 kcal/mol   ΔE 22.1 ± 0.4 kcal/mol

* * *

C[C@H:1]1[NH:2]COC[C@:3]1(C)N=[O:4] → C/[CH:1]=[N:2]\COC/[C:3](C)=N\[OH:4] (rearrangement): broken C1-C3, N2-H5; formed O4-H5; activation energy 31.8 ± 0.7 kcal/mol   ΔE 3.3 ± 0.7 kcal/mol

C[C@:3]1(N=[O:4])COCN[C@@H:2]1[CH3:1] → C/[C:3](COCN[CH:2]=[CH2:1])=N\[OH:4] (rearrangement): broken C1-H5, C2-C3; formed O4-H5; activation energy 37.6 ± 0.7 kcal/mol   ΔE 2.5 ± 0.7 kcal/mol

C[C@]1([N:2]=O)COCN[C@@H:1]1C → CC1([NH:2][O-])COC[NH+]=[C:1]1C ([1,3] hydrogen shift): broken C1-H3; formed N2-H3; activation energy 44.1 ± 0.8 kcal/mol   ΔE 22.4 ± 0.7 kcal/mol

C[C@@H]1[C@@](C)(N=O)C[O:3][CH2:2][NH:1]1 → C[C@H]([C@](C)(C[OH:3])N=O)[N:1]=[CH2:2] (rearrangement): broken N1-H4, C2-O3; formed O3-H4; activation energy 63.4 ± 0.8 kcal/mol   ΔE 12.1 ± 0.7 kcal/mol

* * *

CO[C:1]1(C)[NH:2]COC[S:3]1 → CO/[C:1](C)=[N:2]\COC[SH:3] (rearrangement): broken C1-S3, N2-H4; formed S3-H4; activation energy 31.6 ± 0.6 kcal/mol   ΔE 8.0 ± 0.7 kcal/mol

CO[C:1]1([CH3:2])SCOC[NH:3]1 → CO[C:1](SCOC[NH2:3])=[CH2:2] (rearrangement): broken C1-N3, C2-H4; formed N3-H4; activation energy 80.3 ± 0.7 kcal/mol   ΔE 19.4 ± 0.6 kcal/mol

* * *

CSNOCC[C:1]1(C)[CH:2]=[N:3]1 → CSNOCC[CH:1](C)[C:2]#[N:3] (rearrangement): broken C1-N3, C2-H4; formed C1-H4; activation energy 48.8 ± 2.2 kcal/mol   ΔE -39.1 ± 0.7 kcal/mol

* * *

S=[C:2]=CC(CS)=[CH2:1] → S=[C:2]1C=C(CS)[CH2:1]1 (ring closure (ring of 4)): formed C1-C2; activation energy 33.5 ± 0.5 kcal/mol   ΔE 1.4 ± 0.5 kcal/mol

C=C(C[SH:3])[CH:1]=[C:2]=S → C=C1C[S:3][C:2](=S)[CH2:1]1 (rearrangement): broken S3-H4; formed C1-H4, C2-S3; activation energy 41.5 ± 0.5 kcal/mol   ΔE -25.6 ± 0.5 kcal/mol

S=C=C[C:2](C[SH:3])=[CH2:1] → S=C=C[C:2]1([CH3:1])C[S:3]1 (rearrangement): broken S3-H4; formed C1-H4, C2-S3; activation energy 47.7 ± 2.1 kcal/mol   ΔE -1.9 ± 0.5 kcal/mol

C=C(C[SH:3])[CH:1]=C=[S:2] → C=C1C[S:3][S:2][C][CH2:1]1 (rearrangement): broken S3-H4; formed C1-H4, S2-S3; activation energy 48.1 ± 2.1 kcal/mol   ΔE 16.5 ± 0.5 kcal/mol

S=[C:2]=CC(C[SH:3])=[CH2:1] → S=[C:2]1C=C([CH3:1])C[S:3]1 (rearrangement): broken S3-H4; formed C1-H4, C2-S3; activation energy 49.6 ± 0.5 kcal/mol   ΔE -35.9 ± 0.5 kcal/mol

C=C(CS)[CH:1]=C=[S:2] → C=C(CS)[C:1]#C[SH:2] (rearrangement): broken C1-H3; formed S2-H3; activation energy 57.7 ± 0.5 kcal/mol   ΔE 14.6 ± 0.5 kcal/mol